Isomers by computed energy, kcal/mol (electronic energies, gas phase; best shapes found; from a machine-learned potential, ±0.6 kcal/mol)

isomer,energy
COCC[Si](C)(O)O,0.0
CO[Si](C)(O)CCO,2.7
COC[Si](C)(O)CO,49.5
CO[Si](C)(CO)CO,54.6
COC[Si](C)([O-])[OH+]C,61.7

---

isomer,energy
C[C@H]1NC[C@](O)(CBr)[C@H]1C,0.0
CCC(C)NC/C(O)=C\Br,16.3
C=C[C@H](C)[C@](O)(CN)CBr,16.4

---

isomer,energy
[NH2+]=C1COCO1,0.0
[NH2+]=CCOC=O,2.2
N=C1COC[OH+]1,45.2
[NH3+][C-]1C[O+]=CO1,58.2
[CH]OCC(=[NH2+])O,70.5

---

isomer,energy
NC(=O)CONC=O,0.0
NC1NOCC(=O)O1,8.5
N=CNOCC(=O)O,10.1

---

isomer,energy
CC1CCP1C#N,0.0
C=CCCPC#N,8.4
C=CCCP=C=N,29.3

---

isomer,energy
C=NC/C(=N/N)C(=O)NO,0.0
C=NC/C(N=N)=C(\O)NO,22.7
CN1CC1(N=N)C(=O)NO,23.8